Lowest calculated barriers found (gas phase, electronic energies; products apart; closed-shell steps only)

Start: C#CSNC(=C)Cl

| product | reaction energy (kcal/mol) | barrier (kcal/mol) | kind |
|---|---|---|---|
| N=C(Cl)CC=C=S | -33.7 ± 0.5 | 16.0 ± 0.5 | [3,3] sigmatropic shift |
| C#CSN=C=C.Cl | 22.8 ± 0.5 | 50.6 ± 0.5 | loss of hydrogen chloride |
| C#CS/N=C(/C)Cl | -11.0 ± 0.5 | 58.9 ± 0.5 | [1,3] hydrogen shift |

Start: CO[C@@H]1C(C)=CC[C@H]1C

| product | reaction energy (kcal/mol) | barrier (kcal/mol) | kind |
|---|---|---|---|
| CC1=CC(C)C=C1.CO | 13.9 ± 0.4 | 67.1 ± 0.4 | loss of methanol |
| CO[C@H]1[C@H]2C[C@H](C2)[C@H]1C | 14.3 ± 0.4 | 81.2 ± 2.0 |  |

Start: NO/C=C\C1=CCC=C1SN

| product | reaction energy (kcal/mol) | barrier (kcal/mol) | kind |
|---|---|---|---|
| NSC1=CCC(N)/C1=C\C=O | -46.6 ± 0.8 | 28.6 ± 2.1 | [1,5] shift of a group |

Start: CC(=N)C(C)(C)OCON

| product | reaction energy (kcal/mol) | barrier (kcal/mol) | kind |
|---|---|---|---|
| CC1NNOCOC1(C)C | 5.9 ± 0.7 | 87.2 ± 0.8 |  |
| C.CC(C)(C#N)OCON | 6.1 ± 0.7 | 100.5 ± 0.7 | loss of methane |

Start: CC[C@@H]1CC[C@](S)(Cl)C1=S

| product | reaction energy (kcal/mol) | barrier (kcal/mol) | kind |
|---|---|---|---|
| CC[C@@H]1CC[C@@]2(Cl)S[C@@]12S | 1.2 ± 0.7 | 32.5 ± 0.7 |  |
| CCC1CCC([SH+]Cl)=C1[S-] | 21.6 ± 0.7 | 37.6 ± 2.1 | [1,2] shift of a group |
| CCC1CCC(=S)C1=S.Cl | 14.7 ± 0.7 | 39.1 ± 0.8 | loss of hydrogen chloride |
| CCC1CC=C(S)C1=S.Cl | 5.8 ± 0.7 | 41.0 ± 0.7 | loss of hydrogen chloride |
| C=C.SC1=CCCC1(S)Cl | 29.2 ± 0.7 | 51.6 ± 0.7 | loss of ethylene |
| CCC1=C(S)C(S)(Cl)CC1 | -0.4 ± 0.7 | 55.6 ± 0.7 |  |
| CCCCCC1(Cl)SC1=S | 17.5 ± 0.7 | 74.4 ± 0.7 |  |
| CCC(C=S)CCC(=S)Cl | 16.9 ± 0.7 | 76.1 ± 0.7 |  |

Start: CCC#CC(C)N

| product | reaction energy (kcal/mol) | barrier (kcal/mol) | kind |
|---|---|---|---|
| C=CC#CCC.N | 14.3 ± 0.5 | 73.2 ± 0.5 | loss of ammonia |
| C#CCC.CC=N | 20.5 ± 0.5 | 75.6 ± 0.5 |  |
| CC/C=C1/NC1C | 7.8 ± 0.5 | 90.0 ± 2.1 |  |

Start: OCCC1C=CC1

| product | reaction energy (kcal/mol) | barrier (kcal/mol) | kind |
|---|---|---|---|
| C=C/C=C/CCO | -13.3 ± 0.3 | 33.9 ± 0.3 | ring opening |
| C=C/C=C\CCO | -10.8 ± 0.3 | 39.3 ± 0.5 | ring opening |
| C1C[C@@H]2CC[C@@H]2O1 | -16.7 ± 0.3 | 56.6 ± 0.3 |  |
| C1C[C@H]2C[C@H](C2)O1 | -11.0 ± 0.3 | 66.1 ± 0.3 |  |
| C=CC1C=CC1.O | 11.3 ± 0.3 | 71.5 ± 0.3 | loss of water |
| C=O.CC1C=CC1 | 18.3 ± 0.3 | 93.0 ± 0.3 | loss of formaldehyde |

Start: C=C[Si@@H]1O[C@H]1CF

| product | reaction energy (kcal/mol) | barrier (kcal/mol) | kind |
|---|---|---|---|
| C=CO[SiH](F)C=C | -68.9 ± 0.5 | 23.9 ± 0.5 |  |
| C=C[SiH](O)/C=C\F | -32.6 ± 0.5 | 50.0 ± 0.5 |  |
| C=C[SiH]1OC1=C.F | 13.1 ± 0.5 | 67.8 ± 0.5 | loss of hydrogen fluoride |

Start: C=CC(C)(CC)CCSC

| product | reaction energy (kcal/mol) | barrier (kcal/mol) | kind |
|---|---|---|---|
| C/C=C(\C)CC.C=CSC | 19.1 ± 0.7 | 55.4 ± 0.7 |  |
| C/C=C(\C)CCSC.C=C | 23.8 ± 0.7 | 59.8 ± 0.7 | loss of ethylene |
| C=CC(C)(C=C)CC.CS | 23.4 ± 0.7 | 72.1 ± 0.8 | loss of methanethiol |
| CC[C@@]1(C)C[C@H](SC)[C@@H]1C | -1.2 ± 0.7 | 92.0 ± 0.7 |  |

Start: BC(C)=C(O)O

| product | reaction energy (kcal/mol) | barrier (kcal/mol) | kind |
|---|---|---|---|
| BC(C)=C=O.O | 9.8 ± 0.4 | 48.4 ± 0.4 | loss of water |
| BC(C)C(=O)O | -8.6 ± 0.4 | 65.2 ± 0.4 | [1,3] hydrogen shift |

Start: C#CN(C)C(C)(O)C(C)C

| product | reaction energy (kcal/mol) | barrier (kcal/mol) | kind |
|---|---|---|---|
| C=C=NC.CC(=O)C(C)C | -5.2 ± 0.7 | 33.0 ± 0.7 |  |
| C#CNC.CC(=O)C(C)C | 10.7 ± 0.7 | 46.3 ± 0.7 |  |
| CN1[C]CC(C)(C)C1(C)O | -9.9 ± 0.7 | 54.9 ± 0.7 |  |
| C#CN(C)C(=C)C(C)C.O | 15.0 ± 0.7 | 58.3 ± 0.7 | loss of water |
| C#CNC.CC(C)=C(C)O | 21.6 ± 0.7 | 65.2 ± 0.7 |  |
| C#CN(C)C(C)=O.CCC | -1.3 ± 0.7 | 79.9 ± 0.7 |  |
| C.C#CN(C)C(=O)C(C)C | -4.4 ± 0.7 | 81.2 ± 0.7 | loss of methane |
| C[C@@H]1[C]N(C)[C@@](C)(O)[C@@H]1C | -8.9 ± 0.7 | 97.3 ± 0.7 |  |
| C=C1CN1C(C)(O)C(C)C | -3.8 ± 0.7 | 98.3 ± 0.7 |  |

Start: C=C(C)/C(=N\C)NCC

| product | reaction energy (kcal/mol) | barrier (kcal/mol) | kind |
|---|---|---|---|
| C=NC(NCC)=C(C)C | 9.5 ± 0.6 | 40.6 ± 0.6 | [1,5] hydrogen shift |
| C.C=N/C(=N/C)C(=C)C | 24.0 ± 0.6 | 87.4 ± 2.1 | loss of methane |